Computed reactions and barriers (electronic energies, gas phase; products apart; ±3 kJ/mol)

CC[C@@H](O[NH2:1])[C@H](O)[C:2](=O)[Br:3] → CC[C@H]1O[NH:1][C:2](=O)[C@H]1O.[BrH:3] (loss of hydrogen bromide): broken N1–H4, C2–Br3; formed N1–C2, Br3–H4; reaction energy 12 kJ/mol   Ea = 42 kJ/mol

CC[C@@H](ON)[C@H:1]([OH:2])[C:3](=O)[Br:4] → CCC(ON)[CH:1]=[O:2].[BrH:4].[O+]#[C-:3] (fragmentation): broken C1–C3, O2–H5, C3–Br4; formed Br4–H5; reaction energy 91 kJ/mol   Ea = 170 kJ/mol

CC[C@@H](ON)[C@H:1](O)[C:2](=O)[Br:3] → CCC(ON)[C:1](O)=[C:2]=O.[BrH:3] (loss of hydrogen bromide): broken C1–H4, C2–Br3; formed Br3–H4; reaction energy 153 kJ/mol   Ea = 203 kJ/mol

CC[C@@H](ON)[C@H:1](O)C(Br)=[O:2] → CCC(ON)/[C:1](O)=C(/Br)[OH:2] ([1,3] hydrogen shift): broken C1–H3; formed O2–H3; reaction energy 58 kJ/mol   Ea = 338 kJ/mol